Calculated relative energies of isomers, kJ/mol (electronic energies, gas phase; best shapes found; ±2 kJ/mol)

| isomer | energy |
|---|---|
| CC(CNO)N=C=N | 0 |
| CC(C[NH2+]O)N=C=[N-] | 94 |
| [C-]#[N+]NC(C)CNO | 173 |
| CC(CNO)N1C=N1 | 237 |

---

| isomer | energy |
|---|---|
| CCC(O)(O)CC=O | 0 |
| CCC(O)(O)C1CO1 | 94 |
| C[C@@H]1[C@@H](CO)C1(O)O | 105 |